Isomers by computed energy, kJ/mol (electronic energies, gas phase; best shapes found; from a machine-learned potential, ±3 kJ/mol)

CC(=O)OP(=O)(O)OCCO < CC(=O)C(O)COP(=O)(O)O < CC(=O)C1COP(O)(O)(O)O1 < C/C(O)=C(\O)COP(=O)(O)O < C=C(O)C(O)COP(=O)(O)O < C[C@]1(O)O[C@H]1COP(=O)(O)O < CC(=O)C(O)C[OH+]P(=O)([O-])O
0, 4, 43, 44, 66, 102, 127

---

F[C@@H]1C=C[C@H](Br)CO1 < F[C@H]1C=CO[C@@H](Br)C1 < F[C@H]1C=COC[C@H]1Br < C=C(Br)C(F)CC=O < C=C(Br)C(F)/C=C\O
0, 10, 13, 40, 72